Calculated barriers for different R in [R]CN=C with silane (addition) (gas phase, no zero-point energy; relative to separate molecules; lowest routes found; from a machine-learned potential)

R = methyl: C=NCC.[SiH4] → CCN(C)[SiH3]

R,barrier / kcal/mol,reaction energy / kcal/mol
silyl,47.7 ± 0.4,-34.5 ± 0.3
H,47.1 ± 0.3,-36.4 ± 0.3
methyl,47.3 ± 0.4,-36.0 ± 0.3
carbamoyl,45.2 ± 0.5,-36.7 ± 0.5
methoxycarbonyl,43.4 ± 0.6,-39.4 ± 0.6
amino,46.8 ± 0.4,-37.3 ± 0.4
trimethylsilyl,47.8 ± 0.6,-33.5 ± 0.6
aminomethyl,48.9 ± 0.4,-35.9 ± 0.4
cyanomethyl,46.3 ± 0.5,-36.3 ± 0.5
cyano,45.9 ± 0.4,-37.1 ± 0.4